Calculated relative energies of isomers, kcal/mol (electronic energies, gas phase; best shapes found; from a machine-learned potential, ±0.7 kcal/mol)

C=C[C@@H]1C(=O)O[C@@H]1[C@@H](N)F < C=CC1=C(O)N[C@@H](F)[C@H]1O < C=CC(=C=O)[C@H](O)[C@@H](N)F
0.0, 2.9, 12.1